Computed reactions and their energies (electronic energies, gas phase; products apart; closed-shell steps only)

**CP(C)CC(=O)C(=O)O**
- C=C(O)C(=O)O.C=PC: ΔE 34.0 ± 0.6 kcal/mol
- CP(C)/C=C1/OC1(O)O: ΔE 48.1 ± 0.6 kcal/mol
- CP(C)/C=C(\O)C(=O)O: ΔE 3.4 ± 0.6 kcal/mol  ([1,3] hydrogen shift)
- C.CP1CC(=O)C(=O)O1: ΔE 2.8 ± 0.6 kcal/mol  (loss of methane)
- CP1CC(=O)C(=O)C1.O: ΔE 16.4 ± 0.6 kcal/mol  (loss of water)


**CCN=C=C(N)CCN**
- C=C.N#CC(N)CCN: ΔE -4.4 ± 0.6 kcal/mol  (loss of ethylene)
- CC/N=C/C1(N)CCN1: ΔE -8.0 ± 0.6 kcal/mol
- CC/N=C/C(=N)CCN: ΔE -17.4 ± 0.6 kcal/mol  ([1,3] hydrogen shift)


**C[Si@@H](N)C1=CN[C@@H]1Br**
- C[SiH](N)/C(C=N)=C\Br: ΔE -14.4 ± 0.6 kcal/mol  (ring opening)
- C#C[SiH](C)N.N=CBr: ΔE 14.8 ± 0.6 kcal/mol  (retro-[2+2] cycloaddition)
- C[Si@@H](N)[C@]12CN1[C@@H]2Br: ΔE 13.3 ± 0.6 kcal/mol


**C/N=C(/C)[Si](C)(C)CO**
- C/C=N/C.C[Si]1(C)CO1: ΔE 9.1 ± 0.6 kcal/mol


**C=C1CSC(=O)C(=O)O1**
- C=C1CSC(=O)O1.[C-]#[O+]: ΔE -5.2 ± 0.6 kcal/mol  (loss of carbon monoxide)
- C=C1COC(=S)C(=O)O1: ΔE 13.3 ± 0.6 kcal/mol  ([3,3] sigmatropic shift)
- O=C=C1OCC(=O)CS1: ΔE 28.6 ± 0.6 kcal/mol  ([3,3] sigmatropic shift)
- C=C(C=S)OC(=O)C=O: ΔE 20.6 ± 0.6 kcal/mol
- C#CCSC(=O)C(=O)O: ΔE 17.7 ± 0.6 kcal/mol
- C=C1C=[S+]C([O-])=C(O)O1: ΔE 45.3 ± 2.2 kcal/mol  ([1,5] hydrogen shift)
- C=C=CSC(=O)C(=O)O: ΔE 15.4 ± 0.6 kcal/mol
- O=C1O[C@@]23CO[C@@]12SC3: ΔE 54.2 ± 0.6 kcal/mol
- C=C1OC(=O)[C@@]2(O)S[C@@H]12: ΔE 3.5 ± 0.6 kcal/mol


**C=CN(C)CC(C)O**
- C/C=[N+](\C)CC(C)[O-]: ΔE 40.2 ± 0.6 kcal/mol  ([1,6] hydrogen shift)
- C=CCN(C)C=C.O: ΔE 16.5 ± 0.6 kcal/mol  (loss of water)
- C=CN(C)/C=C/C.O: ΔE 9.8 ± 0.6 kcal/mol  (loss of water)
- C[C@@H]1C[C@@H](O)CN1C: ΔE -12.5 ± 0.6 kcal/mol
- CC1CN(C)CCO1: ΔE -8.7 ± 0.6 kcal/mol
- C.C=CN(C)CC=O: ΔE 14.2 ± 0.6 kcal/mol  (loss of methane)
- C=CN(C)C.CC=O: ΔE 15.8 ± 0.6 kcal/mol  (loss of acetaldehyde)